Calculated reaction energies (gas phase, electronic energies; relative to separate molecules; ±4 kJ/mol)

{"reactant": "C=CCC1=CC(=O)NC1=O.O=[O+][O-]", "reactions_kj_mol": [{"product": "O=C1C=C(CC2COOO2)C(=O)N1", "reaction_energy": -237, "type": "[3+2] cycloaddition"}, {"product": "C=CC[C@@]12OOO[C@@H]1C(=O)NC2=O", "reaction_energy": -214, "type": "[3+2] cycloaddition"}]}